O=C(O)CC(F)F with 11 partners: lowest computed barriers found (gas phase, electronic energies; reactants and products apart; machine-learned potential, ±0.6 kcal/mol)

barrier and reaction energy in kcal/mol
silane → OC(CC(F)F)O[SiH3]   44.5   -24.4
hydroxylamine → ONC(O)(O)CC(F)F   35.1   -3.4
hydrogen chloride → OC(O)(Cl)CC(F)F   27.5   +6.0
dimethylamine → CN(C)C(O)(O)CC(F)F   32.5   -0.8
hydrogen sulfide → OC(O)(S)CC(F)F   43.0   +6.3
ozone → O=C(CC(F)F)OOOO   19.3   +13.8
methanethiol → CSC(O)(O)CC(F)F   42.7   +4.1
methylborane → CBOC(=O)CC(F)F.[H][H]   18.1   -23.8
1,3-butadiene → C=CC(C)OC(=O)CC(F)F   37.0   -14.4
hydrazine → NNC(O)(O)CC(F)F   37.5   -5.0
N,N-dimethylvinylamine → CC(OC(=O)CC(F)F)N(C)C   6.3   -17.8